[R]c1ccc[nH]1 with hydrogen bromide (addition): calculated barriers against R (gas phase, electronic energies; relative to separate molecules; lowest routes found; ±0.7 kcal/mol)

R = cyano: Br.N#Cc1ccc[nH]1 → N#CC1(Br)CC=CN1

barrier, reaction energy (kcal/mol)
formyl: 26, 10
2-thienyl: 16, 4
isopropyl: 12, -1
H: 21, 0
4-fluorophenyl: 17, 4
4-methylphenyl: 16, 4
cyano: 33, 9
propargyl: 14, 0
methoxycarbonyl: 26, 9
cyclobutyl: 14, -2
aminomethyl: 18, 0